[4+2] cycloaddition, calculated barrier (electronic energies, gas phase; relative to separate molecules; ±0.8 kcal/mol)

barrier in kcal/mol
C=c1onc(C)c1=C.N#CC1N=C1F → Cc1noc2c1CN1[C@@H](C#N)[C@@]1(F)C2: 6
C=CC1=C(C)N1.C=COC(N)=S → C[C@@]12NC1=CCC[C@H]2OC(N)=S: 22
C=N/C(C)=C/O.CN(C=O)C=O → CC1=NC[C@@H](N(C)C=O)O[C@H]1O: 26
C=CC=C(N)N.C=NC1(Br)CO1 → NC1(N)C=CCN(C2(Br)CO2)C1: 29
C=N/C=C1/CO1.CC(O)C(=O)S → C[C@@H](O)[C@@]1(S)CN=C[C@@]2(CO2)O1: 31
N=C(Cl)CF.N=C1C=COC1 → FC[C@@]1(Cl)NC2=C[C@H](N1)OC2: 55